Computed activation energies (electronic energies, gas phase; relative to separate molecules; machine-learned potential)

CC(O)/C=N/C(=N)C=O
  CC(O)CN=C=N.[C-]#[O+]   Ea = 47 ± 1 kcal/mol  (loss of carbon monoxide)
  N/C(C=O)=N/[C@@H]1C[C@@H]1O   Ea = 99 ± 2 kcal/mol

* * *

N=C(CO)/N=C\Br
  Br.N=C1COC=N1   Ea = 31 ± 1 kcal/mol  (loss of hydrogen bromide)
  Br.[C-]#[N+]C(=N)CO   Ea = 43 ± 1 kcal/mol  (loss of hydrogen bromide)

* * *

C=C(ON)OP.Cc1nsc(O)n1
  Cc1nsc(OC(C)(ON)OP)n1   Ea = 15 ± 1 kcal/mol  (addition)
  Cc1nsc(=O)n1CC(ON)OP   Ea = 44 ± 1 kcal/mol  (addition)
  C=C(ON)OPC1(O)NC(C)=NS1   Ea = 51 ± 1 kcal/mol  (addition)
  C=C(OP)ONC1(C)N=C(O)SN1   Ea = 53 ± 1 kcal/mol  (addition)
  Cc1nsc(OCC(ON)OP)n1   Ea = 58 ± 1 kcal/mol  (addition)

* * *

NC1(C=O)C=N1.SCC1SS1
  N/C(C=O)=C/NSCC1SS1   Ea = 29 ± 1 kcal/mol

* * *

C=C(C)C(S)(C=S)OO
  C=C(C)[C@@]1(S)OO[C@@H]1S   Ea = 39 ± 1 kcal/mol
  C=C(C)C(=S)C=S.OO   Ea = 41 ± 1 kcal/mol
  C=C(C)C(=O)C(O)SS   Ea = 49 ± 2 kcal/mol
  C=C1CSCC1(S)OO   Ea = 54 ± 2 kcal/mol
  CC1(C)OOC1(S)C=S   Ea = 59 ± 1 kcal/mol

* * *

CC(O)C(=O)Br.O=C1C=PC1
  C[C@@H](C(=O)Br)[C@@H]1C(=O)CP1O   Ea = 40 ± 2 kcal/mol
  C[C@@H](O)[C@H](Br)O[C@@H]1P=CC1=O   Ea = 47 ± 1 kcal/mol  (addition)
  C=PCC(=O)OC(C)C(=O)Br   Ea = 55 ± 1 kcal/mol
  CC(OCP1CC1=O)C(=O)Br   Ea = 76 ± 1 kcal/mol